Computed activation energies (electronic energies, gas phase; machine-learned potential, ±2 kJ/mol)

product, barrier (kJ/mol)

From CC[C@H](C)C[C@@H](C)Cl
C/C=C/C(C)CC.Cl	229  (loss of hydrogen chloride)
C/C=C\C(C)CC.Cl	231  (loss of hydrogen chloride)
C=CCC(C)CC.Cl	237  (loss of hydrogen chloride)
CCC(C)CCCCl	314